Calculated relative energies of isomers, kJ/mol (gas phase, no zero-point energy; best shapes found; ±2 kJ/mol)

isomer,energy
FCC1C[CH+]CC1,0
F[CH+]C1CCCC1,3
FCC1[CH+]CCC1,10
[CH2+][C@H]1[C@@H](C)[C@H]1CF,58

isomer,energy
C=CC(C)OC1C=CC=C1,0
C#CCC(C=O)C/C=C/C,45
C#CC/C=C/OC(C)C=C,115
C=CC(C)O/C=C/C1C=C1,200

isomer,energy
C=C(O)CCC(C)(C)C=O,0
CC1(C)CC=C(O)COC1,12
COCC(C)(C)CC=C=O,56
C=C(O)/C=C\C(C)(C)CO,56
C=CC(O)COCC(=C)C,107

isomer,energy
CCC(=S)/C=C(\N)NC,0
CCC(=S)CC(=N)NC,34
CCC1=CC(NC)NS1,80
C=C(CC)S/N=C/NC,101
CC[C-](/C=C\NC)[S+]=N,162
CCC1=S=NC(NC)C1,166

isomer,energy
CCOC1=NCOC=C1,0
C#C/C(=N\CO)OCC,145
CCOC1=C=COCN1,201

isomer,energy
C=C(CNC=O)SC,0
CSC1=CC(O)NC1,25
CS/C(=C/C=O)CN,46
CS[C@H]1CN[C@@H]2O[C@@H]21,90